Retro-[4+2] cycloaddition, calculated reaction energy (electronic energies, gas phase; products apart; closed-shell steps only; machine-learned potential)

(reaction energy; kJ/mol)
CC1=C=C(O)SOC1 → C=O.CC#CC(O)=S: -38 ± 3
NCC1C=COCN1 → C=N.NC/C=C/C=O: +102 ± 2
CSSN1N=CCC=C1C → C#N.C=C/C(C)=N/SSC: +29 ± 3
N[C@H]1CC=C=C([C@H](N)O)C1 → C#CC(=C)C(N)O.C=CN: +65 ± 3
CS/C(CO)=C1\CON=C=N1 → C=C=C(CO)SC.N#CN=O: +88 ± 3
ClC1=CCOCC1 → C=CC(=C)Cl.C=O: +125 ± 2
CC[C@]1(C)C[C@@H]2C=C2C1=S → C=C(C)CC.S=C=C1C=C1: +174 ± 3
COCC1=NCSCC1 → C=NC(=C)COC.C=S: +209 ± 3
CC1=C(N=O)OCCC1 → C=C.C=C(C)C(=O)N=O: +139 ± 9
Cl[C@H]1C2=C=CCC[C@H]21 → C#CC1=CC1Cl.C=C: +117 ± 2
CC1=NC(P(C)N)NCC1 → C=C(C)/N=C\P(C)N.C=N: +182 ± 3
CSSN1N=CCC=C1C → C#CC.C=C/N=N/SSC: +244 ± 3